Calculated reaction energies (gas phase, electronic energies; relative to separate molecules; products apart, ions in contact; closed-shell steps only)

reactant: CSSC[CH:1]=[O:2].C[NH:3]SS
product: CSSC[CH:1]([OH:2])[N:3](C)SS
bonds: broken N3–H4; formed C1–N3, O2–H4
reaction energy: -15.6 ± 0.7 kcal/mol

reactant: NC1=C[C@H:1]2[C@@H](C1=[C:3]=C=S)[S:2]2
product: NC1=C2C([CH:1]=C1)[S:2][C:3]2=C=S
bonds: broken C1–S2; formed S2–C3
reaction energy: 8.3 ± 0.7 kcal/mol

reactant: NC1=C[C@@H:1]2[S:2][C@@H:3]2C1=C=C=S
product: NC1=C[C:1](=[S:2])[CH2:3]C1=C=C=S
bonds: broken C1–H4, S2–C3; formed C3–H4
reaction energy: -13.5 ± 0.7 kcal/mol

reactant: NC1=C[C@@H:1]2[S:2][C@@H:3]2C1=C=C=S
product: NC1=C[C:1]([SH:2])=[CH:3]C1=C=C=S
bonds: broken C1–H4, S2–C3; formed S2–H4
reaction energy: -1.1 ± 0.7 kcal/mol

reactant: NC1=C[C@@H:1]2[S:2][C@@H:3]2C1=C=C=S
product: NC1=C[CH2:1][C:3](=[S:2])C1=C=C=S
bonds: broken C1–S2, C3–H4; formed C1–H4
reaction energy: -3.6 ± 0.7 kcal/mol

reactant: N[C:1]1=C[C@H:2]2[S:3][C@H:4]2[C:5]1=[C:6]=C=S
product: N[C@:1]12C=[CH:2][C:4](=[S:3])[C@H:5]1[C:6]2=C=S
bonds: broken C2–S3, C4–H7; formed C1–C6, C5–H7
reaction energy: 14.3 ± 0.7 kcal/mol

reactant: C[C@@H]1C[C@:3]1([S:2][SiH2:1]C)[OH:4]
product: CC1C[C:3]1=[S:2].C[SiH2:1][OH:4]
bonds: broken Si1–S2, C3–O4; formed Si1–O4
reaction energy: 13.8 ± 0.6 kcal/mol

reactant: C[SiH2][S:1][C@@:2]1([OH:3])C[C@@H]1C
product: CC1C[C:2]1=[O:3].C[SiH2][SH:1]
bonds: broken S1–C2, O3–H4; formed S1–H4
reaction energy: 25.0 ± 0.6 kcal/mol

reactant: C[SiH2]S[C@:1]1([OH:2])[C@@H](C)[CH2:3]1
product: C[SiH2]S[C:1](C(C)[CH3:3])=[O:2]
bonds: broken C1–C3, O2–H4; formed C3–H4
reaction energy: -29.1 ± 0.6 kcal/mol

reactant: C[SiH2:1]S[C@:2]1(O)C[C@H:3]1C
product: C/[SiH:1]=[S+]/[C-:2](O)C[CH2:3]C
bonds: broken Si1–H4, C2–C3; formed C3–H4
reaction energy: 27.2 ± 0.6 kcal/mol

reactant: C=N[C:3]1=[CH:4]ON1.CCCC([CH3:1])=[NH:2]
product: C=N[C:3]1([NH:2]C(CCC)=[CH2:1])NO[CH2:4]1
bonds: broken C1–H5; formed N2–C3, H5–C4
reaction energy: -20.5 ± 0.8 kcal/mol

reactant: CCCC([CH3:1])=[NH:2].N(C1=[CH:4]ON1)=[CH2:3]
product: CCCC(=[CH2:1])[NH:2][CH:4]1ON/C1=N\[CH3:3]
bonds: broken C1–H5; formed N2–C4, H5–C3
reaction energy: -27.2 ± 0.8 kcal/mol

reactant: C=NC1=[CH:2]ON1.CCCC(=N)[CH3:1]
product: C=NC1=[NH+]O[CH2:2]1.CCCC([NH-])=[CH2:1]
bonds: broken C1–H3; formed H3–C2
reaction energy: 41.0 ± 2.2 kcal/mol

reactant: N[C@@:1]1([F:2])[O:3][NH:4][C@@H:5]2C[Si@H:6]12
product: N[C:1](=[O:3])[SiH:6](C[CH:5]=[NH:4])[F:2]
bonds: broken C1–F2, O3–N4, C5–Si6; formed F2–Si6
reaction energy: -118.6 ± 0.6 kcal/mol

reactant: N[C@@:1]1(F)[O:2]N[C@@H:3]2C[Si@H:4]12
product: N/[C:1](F)=[Si:4]1\C[CH2:3]N[O:2]1
bonds: broken C1–O2, C3–Si4, Si4–H5; formed O2–Si4, C3–H5
reaction energy: -22.2 ± 0.6 kcal/mol

reactant: C1[C@H]2NO[C@@:2]([NH2:1])([F:3])[Si@@H]12
product: C1[C@H]2NO[C:2](=[NH:1])[Si@@H]12.[FH:3]
bonds: broken N1–H4, C2–F3; formed F3–H4
reaction energy: 10.7 ± 0.6 kcal/mol

reactant: N[C@@]1(F)O[NH:1][C@H:2]2[Si@@H]1[CH2:3]2
product: N[C@@]1(F)O[N:1]=[CH:2][Si@@H]1[CH3:3]
bonds: broken N1–H4, C2–C3; formed C3–H4
reaction energy: -36.1 ± 0.6 kcal/mol

reactant: CC([O:3][NH:2][CH2:1]C(C)C)=[O:4]
product: CC(=[O:3])[OH:4].CC(C)[CH:1]=[NH:2]
bonds: broken C1–H5, N2–O3; formed O4–H5
reaction energy: -23.9 ± 0.6 kcal/mol

reactant: CC([O:2][NH:1]C[CH:4](C)C)=[O:3]
product: CC(=[O:2])[OH:3].C[C:4]1(C)C[NH:1]1
bonds: broken N1–O2, N1–H5, C4–H6; formed N1–C4, N1–H6, O3–H5
reaction energy: -10.1 ± 0.6 kcal/mol

reactant: CC(=O)O[NH:2][CH2:1][CH:3](C)C
product: CC(=O)O[N:2]=[CH2:1].C[CH2:3]C
bonds: broken C1–C3, N2–H4; formed C3–H4
reaction energy: 18.7 ± 0.6 kcal/mol

reactant: CC(C)[CH2:1][NH:2][O:3][C:4](C)=O
product: CC(C)[CH2:1][C:4](C)=O.[NH:2]=[O:3]
bonds: broken C1–N2, O3–C4; formed C1–C4
reaction energy: 39.2 ± 0.6 kcal/mol

reactant: O=[C:1]=[CH:2]C(C1CC1)[PH2:3]
product: O=[CH:1][C@H:2]1[C@@H](C2CC2)[PH:3]1
bonds: broken P3–H4; formed C1–H4, C2–P3
reaction energy: -5.9 ± 0.6 kcal/mol

reactant: O=[C:1]=[CH:2]C(C1CC1)[PH2:3]
product: O=[CH:1][C@@H:2]1[C@@H](C2CC2)[PH:3]1
bonds: broken P3–H4; formed C1–H4, C2–P3
reaction energy: -7.3 ± 0.6 kcal/mol

reactant: O=[C:1]=[CH:2]C(C1CC1)[PH2:3]
product: O=[C:1]1[CH2:2]C(C2CC2)[PH:3]1
bonds: broken P3–H4; formed C1–P3, C2–H4
reaction energy: -9.4 ± 0.6 kcal/mol

reactant: O=[C:1]=[CH:2]C(P)C1C[CH2:3]1
product: O=[C:1]1[CH2:2][C@H](P)[C@@H]2C[C@@H:3]21
bonds: broken C3–H4; formed C1–C3, C2–H4
reaction energy: -24.9 ± 0.6 kcal/mol

reactant: CS[C:3]1=[CH:4]NC1.Cc1noc(=[CH2:1])c1=[CH2:2]
product: CS[C@@:3]12CN[C@@H:4]1[CH2:2]c1c(C)noc1[CH2:1]2
bonds: formed C1–C3, C2–C4
reaction energy: -61.8 ± 1.0 kcal/mol

reactant: C1=C(S[CH3:2])CN1.C=c1onc(C)c1=[CH2:1]
product: C1=C([S+]=[CH2:2])CN1.C=C1O[N-]C(C)=C1[CH3:1]
bonds: broken C2–H3; formed C1–H3
reaction energy: 29.2 ± 2.2 kcal/mol